Loss of hydrogen sulfide: 12 computed examples (gas phase, no zero-point energy; products apart; closed-shell steps only; ±0.6 kcal/mol)

(reaction energy; kcal/mol)
CCO[C@](N)(S)[C@@H](C)CC → CCOC(=N)C(C)CC.S: 4.0
CC(N)(S)C#CC#N → CC(=N)C#CC#N.S: 12.9
C[C@H](CN[SiH3])[C@@H](O)S → CC(C=O)CN[SiH3].S: 11.6
C[C@]1(C=O)CO[C@H](S)C1 → CC1(C=O)C=COC1.S: 20.4
BN1C(=C)C(C)(C)CC1S → BN1C=CC(C)(C)C1=C.S: 17.3
C[C@H](CCO)O[C@@H](S)CN → CC(CCO)O/C=C/N.S: 22.6
CCC(C)(S)N(N)CN → CCC(C)(CN)N=N.S: 10.0
S[C@H]1C[C@@H]2C[C@]2(S)C1 → S.S[C@@]12C=CC[C@@H]1C2: 17.1
CC(F)CC(=S)S → CC(F)C=C=S.S: 30.2
NC[C@H]1OCC[C@@H]1S → NCC1=CCCO1.S: 17.9
N=CC(O)S → N=C=CO.S: 37.0
S[C@H]1C[C@@H]2C[C@]2(S)C1 → S.S[C@@H]1C=C2C[C@H]2C1: 55.5